[1,2] shift of a group, calculated (electronic energies, gas phase; closed-shell steps only)

(reaction energy, barrier; kJ/mol)
- OC1NNS1 → N=S1NC1O: 2 ± 2, 174 ± 8
- CNN(/C=N/N=S)SS → CNN(/C=N/S#N)SS: -23 ± 3, 179 ± 9
- C/[O+]=C/C(F)(F)F → COC(F)[C+](F)F: 114 ± 2, 133 ± 2
- COP(C)NO → COP(C)(=N)O: -272 ± 2, 186 ± 9
- FC#C[C@@H]1C[C@@H]1CCl → F[C]C1=CC(CCl)C1: 99 ± 2, 251 ± 2
- CSC1=C(F)C1=S → CSC1=C(F)[C]S1: 141 ± 2, 290 ± 9
- C[C@](F)(SN)[C@](C)(S)Cl → C[C-]([SH+]Cl)C(C)(F)SN: 105 ± 3, 153 ± 3
- O=C=C1OCSCS1 → [CH2-][S+]1SCOC1=C=O: 179 ± 2, 285 ± 9
- CPC(C)(Cl)CCl → CC(CCl)=[PH](C)Cl: 36 ± 2, 202 ± 2
- CCC1(C=O)CSS1 → CCC1(C=O)CS1=S: 44 ± 2, 140 ± 9
- CC1CCNSCC1 → CC1CC[NH+]([S-])CC1: 31 ± 2, 295 ± 3